Easiest reactions found, calculated (electronic energies, gas phase; reactants and products apart; closed-shell steps only; from a machine-learned potential)

Reactions of CCN[SiH](C)CC
  [CH2-][SiH](CC)[NH2+]CC   energy change 52.4 ± 0.5 kcal/mol   barrier 64.2 ± 0.5 kcal/mol
  C=C.CC[SiH](C)N   energy change 17.8 ± 0.5 kcal/mol   barrier 74.2 ± 0.5 kcal/mol
  CC.CC/N=[SiH]\C   energy change 48.9 ± 0.5 kcal/mol   barrier 81.8 ± 0.5 kcal/mol
  CC.CC/N=[SiH]/C   energy change 48.4 ± 0.5 kcal/mol   barrier 81.8 ± 0.5 kcal/mol
  C.CC/N=[SiH]/CC   energy change 49.4 ± 0.5 kcal/mol   barrier 82.5 ± 0.5 kcal/mol
  C.CC/N=[SiH]\CC   energy change 49.3 ± 0.5 kcal/mol   barrier 83.4 ± 0.5 kcal/mol
  C=[SiH]NCC.CC   energy change 49.0 ± 0.5 kcal/mol   barrier 88.6 ± 0.5 kcal/mol
  C.C/C=[SiH]/NCC   energy change 49.7 ± 0.5 kcal/mol   barrier 90.1 ± 0.5 kcal/mol
  C/C=N/[SiH](C)CC.[H][H]   energy change 30.4 ± 0.5 kcal/mol   barrier 103.8 ± 0.5 kcal/mol

Reactions of C/N=C1\NCOC=C1C
  C=NC(=N\C)/C(C)=C\O   energy change 9.1 ± 0.6 kcal/mol   barrier 47.9 ± 0.6 kcal/mol
  C=N.CN=C=C(C)C=O   energy change 37.9 ± 0.6 kcal/mol   barrier 53.3 ± 0.6 kcal/mol
  C=N/C(=N\C)C(C)C=O   energy change 12.9 ± 0.6 kcal/mol   barrier 66.7 ± 0.6 kcal/mol
  C=C(C)/C(=N/C)NC=O   energy change -5.3 ± 0.6 kcal/mol   barrier 73.1 ± 0.6 kcal/mol
  C=NC1=C(C)COCN1   energy change 10.1 ± 0.6 kcal/mol   barrier 84.0 ± 0.6 kcal/mol

Reactions of BC(=C)NCO.COP(C)NO
  C=C([BH2-][NH+]=P(C)(O)OC)NCO   energy change -101.8 ± 0.8 kcal/mol   barrier 41.4 ± 2.2 kcal/mol

Reactions of CC1=C[C@@H](CCl)[C@]1(C)C=N
  C/C(C=N)=C(C)/C=C\CCl   energy change -7.1 ± 0.7 kcal/mol   barrier 32.7 ± 0.7 kcal/mol
  C/C(C=N)=C(C)\C=C\CCl   energy change -7.9 ± 0.7 kcal/mol   barrier 37.1 ± 0.7 kcal/mol
  C[C@@]12C=C(CCl)[C@]1(C)[C@@H]2N   energy change 22.1 ± 0.7 kcal/mol   barrier 52.6 ± 0.7 kcal/mol
  C[C@@]12C=C(CCl)[C@]1(C)CN2   energy change 13.2 ± 0.7 kcal/mol   barrier 71.2 ± 0.8 kcal/mol